Loss of hydrogen chloride: 6 computed examples (gas phase, electronic energies; closed-shell steps only; ±0.6 kcal/mol)

barrier in kcal/mol
C[C@](Cl)(/C=N\F)[C@@H](N)CN>>C=C(/C=N\F)C(N)CN.Cl  52
C[C@](Cl)(/C=N\F)[C@@H](N)CN>>CC(=C=NF)C(N)CN.Cl  62
CO[C@H](C)[C@@H](C)CCl>>C=C(C)C(C)OC.Cl  60
CCC(Cl)(CC)CCO>>C/C=C(/CC)CCO.Cl  48
COC1(Cl)CNO1>>COC1=CNO1.Cl  30
C[C@]1(Cl)CC[C@@H]1F>>CC1=CCC1F.Cl  61